Calculated reactions, lowest barriers found (electronic energies, gas phase; reactants and products apart; closed-shell steps only)

Reactant: C=P.COC(=O)OCBr
Product: COPCC(=O)OCBr
Barrier: 39.0 ± 0.7 kcal/mol
Reaction energy: -30.2 ± 0.6 kcal/mol

Reactant: C=P.COC(=O)OCBr
Product: COC(=O)CPOCBr
Barrier: 40.9 ± 0.7 kcal/mol
Reaction energy: -32.7 ± 0.6 kcal/mol

Reactant: C=P.COC(=O)OCBr
Product: C=POC(OC)OCBr
Barrier: 50.5 ± 0.6 kcal/mol
Reaction energy: -8.1 ± 0.6 kcal/mol

Reactant: C=P.COC(=O)OCBr
Product: C=POC.O=COCBr
Barrier: 56.3 ± 0.8 kcal/mol
Reaction energy: -4.2 ± 0.6 kcal/mol

Reactant: C=P.COC(=O)OCBr
Product: COC(=O)OCPCBr
Barrier: 57.8 ± 2.1 kcal/mol
Reaction energy: -25.1 ± 0.6 kcal/mol

Reactant: C=P.COC(=O)OCBr
Product: COC(=O)OPCCBr
Barrier: 58.2 ± 0.7 kcal/mol
Reaction energy: -44.0 ± 0.6 kcal/mol

Reactant: C=P.COC(=O)OCBr
Product: C=POCBr.COC=O
Barrier: 58.4 ± 0.7 kcal/mol
Reaction energy: -4.2 ± 0.6 kcal/mol


Reactant: COC(=O)OC[SiH3].P
Product: COC(O)(P)OC[SiH3]
Barrier: 60.0 ± 0.6 kcal/mol
Reaction energy: 12.4 ± 0.6 kcal/mol

Reactant: COC(=O)OC[SiH3].P
Product: COC(=O)P.OC[SiH3]
Barrier: 66.9 ± 0.6 kcal/mol
Reaction energy: 9.1 ± 0.6 kcal/mol

Reactant: COC(=O)OC[SiH3].P
Product: COC(OP)OC[SiH3]
Barrier: 70.6 ± 0.6 kcal/mol
Reaction energy: 6.2 ± 0.6 kcal/mol

Reactant: COC(=O)OC[SiH3].P
Product: COC=O.[SiH3]COP
Barrier: 74.8 ± 0.6 kcal/mol
Reaction energy: 4.4 ± 0.6 kcal/mol

Reactant: COC(=O)OC[SiH3].P
Product: COP.O=COC[SiH3]
Barrier: 75.6 ± 0.6 kcal/mol
Reaction energy: 3.7 ± 0.6 kcal/mol


Reactant: COC(=O)COC(=O)OC.P
Product: COC(=O)COC(O)(P)OC
Barrier: 62.1 ± 0.8 kcal/mol
Reaction energy: 11.9 ± 0.8 kcal/mol

Reactant: COC(=O)COC(=O)OC.P
Product: COC(=O)OCC(OC)OP
Barrier: 68.2 ± 0.8 kcal/mol
Reaction energy: -1.0 ± 0.8 kcal/mol

Reactant: COC(=O)COC(=O)OC.P
Product: COC(=O)OCC=O.COP
Barrier: 72.5 ± 0.8 kcal/mol
Reaction energy: 11.8 ± 0.8 kcal/mol

Reactant: COC(=O)COC(=O)OC.P
Product: COC(=O)COC(OC)OP
Barrier: 72.6 ± 0.8 kcal/mol
Reaction energy: 5.8 ± 0.8 kcal/mol

Reactant: COC(=O)COC(=O)OC.P
Product: COC(=O)COC=O.COP
Barrier: 76.8 ± 0.8 kcal/mol
Reaction energy: 3.9 ± 0.8 kcal/mol

Reactant: COC(=O)COC(=O)OC.P
Product: COC(=O)COP.COC=O
Barrier: 77.8 ± 0.8 kcal/mol
Reaction energy: 4.5 ± 0.8 kcal/mol


Reactant: COC(=O)OCc1ccncc1.P
Product: COC(OP)OCc1ccncc1
Barrier: 70.7 ± 0.9 kcal/mol
Reaction energy: 5.2 ± 0.9 kcal/mol

Reactant: COC(=O)OCc1ccncc1.P
Product: COC=O.POCc1ccncc1
Barrier: 75.1 ± 0.9 kcal/mol
Reaction energy: 3.0 ± 0.9 kcal/mol

Reactant: COC(=O)OCc1ccncc1.P
Product: COP.O=COCc1ccncc1
Barrier: 75.8 ± 0.9 kcal/mol
Reaction energy: 4.0 ± 0.9 kcal/mol